Calculated reactions (electronic energies, gas phase; from a machine-learned potential, ±0.8 kcal/mol)

{
 "reactant": "CC(=S)OC#CC1=NCC=C1",
 "reactions_kcal_mol": [
  {
   "product": "CC(=S)OC#CC1=CCC=N1",
   "barrier": 28.8,
   "type": "[1,5] hydrogen shift"
  },
  {
   "product": "C=C=S.O=C=CC1=NCC=C1",
   "barrier": 37.4
  }
 ]
}